Lowest calculated barriers found (electronic energies, gas phase; relative to separate molecules; closed-shell steps only; machine-learned potential)

CC(C)(C)C1CN1.CCO
* C[C@H](N[C@@H](C)O)C(C)(C)C, barrier 310 ± 9 kJ/mol, reaction energy -146 ± 3 kJ/mol